Lowest calculated barriers found (gas phase, no zero-point energy; products apart; closed-shell steps only)

reaction, barrier, reaction energy (kcal/mol)
CCCC#CSCNC -> C=NC.CCCC=C=S | 28.9 ± 0.6 | 10.9 ± 0.6
CCCC#CSCNC -> C=C.C=C=CSCNC | 64.2 ± 0.7 | 31.1 ± 0.6
CCC(F)CNC -> CC/C=C/NC.F | 61.0 ± 0.5 | 10.5 ± 0.5
CCC(F)CNC -> C/C=C/CNC.F | 63.4 ± 0.5 | 15.0 ± 0.5
CCC(F)CNC -> C/C=C\CNC.F | 63.5 ± 0.5 | 16.4 ± 0.5
CCC(F)CNC -> CCC(CF)NC | 63.9 ± 0.5 | 2.4 ± 0.5
CCC(F)CNC -> C=N.CCC(C)F | 89.7 ± 2.1 | 14.2 ± 0.5
CSC1=NOC(N)C=N1 -> CS/C(N=O)=N/C=C\N | 34.8 ± 0.7 | 20.5 ± 2.1
CSC1=NOC(N)C=N1 -> CSC1=NC=C(N)ON1 | 48.4 ± 0.6 | 4.4 ± 0.6
CSC1=NOC(N)C=N1 -> CSC(N=O)/N=C\C=N | 58.9 ± 0.7 | 36.2 ± 0.6